[1,3] hydrogen shift, calculated (gas phase, electronic energies; closed-shell steps only)

reaction energy in kcal/mol
CCSC(O)NC(F)=C=NN | CCSC(O)N/C(F)=C/N=N | -18.5 ± 0.8
CC(=O)COC/N=C/N | CC(=O)COCNC=N | -1.2 ± 0.6
C=C=C(O)C(P)OC | C=CC(=O)C(P)OC | -24.7 ± 0.6
CCC(=C=S)C=O | C/C=C(\C=O)C=S | 1.6 ± 0.5
[SiH3]C#CCS | [SiH2]=C=CCS | 21.3 ± 0.4
CC#CC#CCC(=O)O | CC#CC#CC=C(O)O | 14.9 ± 0.4